Calculated relative energies of isomers, kcal/mol (electronic energies, gas phase; best shapes found; machine-learned potential, ±0.7 kcal/mol)

NC(=O)/C=C(\O)CO  0
N/C(O)=C\C(=O)CO  7
N=C(O)/C=C(\O)CO  14
[NH3+]C(=O)/C=C(\[O-])CO  19

CC(C)=C1NCCC1=O  0
CC(C)=C1NCC=C1O  12
CC(C)C1=C([O-])CC=[NH+]1  20
CC(C)=C1[NH2+]CC=C1[O-]  44
CC1(C)OC2=C1NCC2  49

CSS/C(C)=C(\F)C(=O)O  0
CSSC(=O)/C(F)=C(/C)O  2
CSS[C@@]1(C)OC(=O)[C@@H]1F  8
CSS[C@@]1(C)OC(=O)[C@H]1F  8
CSS[C@@]1(O)C[C@@]1(F)C=O  33
CSSC(C)(O)C(F)=C=O  34

C[C@@H]([C@@H](O)C(=N)S)N(C)C  0
CC(/C(O)=C(\N)S)N(C)C  3
CC(/C(O)=C(\[NH3+])[S-])N(C)C  13